Computed reactions and their energies (gas phase, no zero-point energy; products apart; closed-shell steps only; ±0.03 eV)

Start: CC(Cl)C(C)(C)N(C)N
→ C=NC(C)(C)C(C)Cl.N: ΔE -0.45 eV
→ C.C=C(C(C)Cl)N(C)N: ΔE 0.84 eV
→ CC(N)Cl.CN=C(C)C: ΔE -0.41 eV